Easiest reactions found, calculated (gas phase, no zero-point energy; relative to separate molecules; products apart, ions in contact; from a machine-learned potential)

# C[C@@H]1CCSC[C@@]1(Br)C=N
→ Br.CC1CCSC=C1C=N: Ea = 53.6 ± 0.7 kcal/mol, energy change 13.3 ± 0.7 kcal/mol  (loss of hydrogen bromide)
→ Br.CC1CCSCC1=C=N: Ea = 66.3 ± 0.8 kcal/mol, energy change 24.9 ± 0.7 kcal/mol  (loss of hydrogen bromide)
→ C=C[C@@H](C)[C@](Br)(C=N)CS: Ea = 82.8 ± 2.1 kcal/mol, energy change 22.0 ± 0.7 kcal/mol
→ C#N.C[C@@H]1CCSC[C@@H]1Br: Ea = 98.6 ± 0.7 kcal/mol, energy change 8.1 ± 0.7 kcal/mol  (loss of hydrogen cyanide)

# OCCc1cnco1
→ C=C1CN=CO1.C=O: Ea = 52.5 ± 0.6 kcal/mol, energy change 34.3 ± 0.6 kcal/mol  (loss of formaldehyde)
→ C=Cc1cnco1.O: Ea = 67.4 ± 0.6 kcal/mol, energy change 10.0 ± 0.6 kcal/mol  (loss of water)
→ C1=NCC2(CCO2)O1: Ea = 74.2 ± 0.6 kcal/mol, energy change 16.5 ± 0.6 kcal/mol
→ C1=NCOC12CCO2: Ea = 79.0 ± 0.6 kcal/mol, energy change 23.7 ± 0.6 kcal/mol
→ C1=N[C@@H]2OCC[C@H]2O1: Ea = 82.9 ± 2.1 kcal/mol, energy change 29.5 ± 0.6 kcal/mol
→ OC/C=C1\C=NCO1: Ea = 93.3 ± 0.6 kcal/mol, energy change 17.9 ± 0.6 kcal/mol  ([1,5] hydrogen shift)
→ C=O.Cc1cnco1: Ea = 93.8 ± 0.6 kcal/mol, energy change 18.5 ± 0.6 kcal/mol  (loss of formaldehyde)

# CC(=O)C(F)Cl.CSNCBr
→ CSN(CBr)[C@@](C)(O)[C@@H](F)Cl: Ea = 37.2 ± 0.8 kcal/mol, energy change -12.8 ± 0.8 kcal/mol  (addition)
→ CSN(CBr)C(C)=O.FCCl: Ea = 66.4 ± 0.8 kcal/mol, energy change -10.9 ± 0.8 kcal/mol
→ C[C@@](O)(CSNCBr)[C@@H](F)Cl: Ea = 75.1 ± 0.8 kcal/mol, energy change -15.5 ± 0.8 kcal/mol  (addition)

# OC[N+]#CCCCBr
→ C=O.[NH+]#CCCCBr: Ea = 18.7 ± 0.6 kcal/mol, energy change 3.1 ± 0.6 kcal/mol  (loss of formaldehyde)
→ [OH2+]CN=C=CCCBr: Ea = 40.2 ± 0.6 kcal/mol, energy change 29.0 ± 0.6 kcal/mol  ([1,5] hydrogen shift)
→ [OH+]=C/N=C/CCCBr: Ea = 60.0 ± 0.6 kcal/mol, energy change -0.7 ± 0.6 kcal/mol  ([1,3] hydrogen shift)